Computed barriers for different R in [R]CC(=O)OC (loss of methanol) (gas phase, no zero-point energy; products apart; closed-shell steps only; lowest routes found; from a machine-learned potential)

R = trifluoromethoxy: COC(=O)COC(F)(F)F → CO.O=C=COC(F)(F)F

| R | barrier (kJ/mol) | reaction energy (kJ/mol) |
|---|---|---|
| H | 323 ± 1 | 174 ± 1 |
| cyclobutyl | 323 ± 2 | 174 ± 2 |
| chloromethyl | 324 ± 2 | 179 ± 2 |
| phenyl | 336 ± 2 | 162 ± 2 |
| 2-hydroxyethyl | 329 ± 1 | 179 ± 1 |
| formyl | 279 ± 1 | 141 ± 1 |
| trimethylsilyl | 309 ± 3 | 145 ± 3 |
| 2-oxopropyl | 330 ± 2 | 182 ± 2 |
| fluoromethyl | 316 ± 2 | 174 ± 2 |
| dimethylamino | 322 ± 2 | 190 ± 2 |
| trifluoromethoxy | 349 ± 3 | 222 ± 3 |
| isopropyl | 323 ± 1 | 177 ± 1 |
| methoxymethyl | 327 ± 1 | 175 ± 1 |
| mercapto | 310 ± 2 | 168 ± 2 |
| dimethylphosphino | 315 ± 2 | 152 ± 2 |
| oxiranyl | 316 ± 1 | 174 ± 1 |
| hydroxymethyl | 340 ± 1 | 185 ± 1 |
| propargyl | 328 ± 1 | 184 ± 1 |
| bromo | 318 ± 2 | 190 ± 2 |
| trifluoromethyl | 326 ± 3 | 175 ± 3 |
| methylthio | 328 ± 2 | 168 ± 2 |
| ethyl | 324 ± 1 | 178 ± 1 |
| acetamido | 329 ± 3 | 196 ± 3 |
| cyclopropyl | 319 ± 1 | 174 ± 1 |
| methoxycarbonyl | 291 ± 2 | 147 ± 2 |